Easiest reactions found, calculated (electronic energies, gas phase; reactants and products apart; closed-shell steps only; machine-learned potential)

{"reactant": "C=COCON.CCC1NP1", "reactions_kcal_mol": [{"product": "CCC1PN1CCOCON", "barrier": 82.9, "reaction_energy": -17.8, "error": 0.8, "type": "addition"}]}

{"reactant": "C[C@@]12OCC[C@@H]1[C@@]2(N)S", "reactions_kcal_mol": [{"product": "C[C@@]12OCC[C@@H]1[C@@]2([NH3+])[S-]", "barrier": 30.9, "reaction_energy": 19.4, "error": 0.6, "type": "[1,3] hydrogen shift"}, {"product": "CC1(C(N)=S)CCCO1", "barrier": 43.9, "reaction_energy": -33.4, "error": 0.6}, {"product": "CC1=CCCO1.NC=S", "barrier": 48.4, "reaction_energy": -5.1, "error": 0.6}, {"product": "C[C@@]12OCC[C@@H]1C2=N.S", "barrier": 58.1, "reaction_energy": 30.8, "error": 0.6, "type": "loss of hydrogen sulfide"}, {"product": "C=C1[C@H](CCO)[C@@]1(N)S", "barrier": 77.0, "reaction_energy": 21.6, "error": 0.6}]}

{"reactant": "CC/C(C)=C(/CCO)SN", "reactions_kcal_mol": [{"product": "C=C(SN)C(C)CC.C=O", "barrier": 44.8, "reaction_energy": 21.7, "error": 0.7, "type": "loss of formaldehyde"}, {"product": "C/C=C(\\C)C(=S)CCO.N", "barrier": 50.8, "reaction_energy": 6.2, "error": 0.7, "type": "loss of ammonia"}, {"product": "C=C/C(SN)=C(\\C)CC.O", "barrier": 72.5, "reaction_energy": 12.8, "error": 0.7, "type": "loss of water"}, {"product": "CCC(C)C(CCO)=S=N", "barrier": 79.4, "reaction_energy": 20.3, "error": 0.7, "type": "[1,4] hydrogen shift"}]}

{"reactant": "C[C@@]12CN1[C@@H]2F.N#C/C(N)=C\\Br", "reactions_kcal_mol": [{"product": "C[C@@]12CN1[C@@]2(F)[C@H](Br)C(N)=C=N", "barrier": 83.5, "reaction_energy": 0.5, "error": 0.8, "type": "addition"}]}

{"reactant": "NC1CNN[SiH2]C1", "reactions_kcal_mol": [{"product": "N[C@@H]1CN[Si@@H](N)C1", "barrier": 60.8, "reaction_energy": -53.8, "error": 0.5}, {"product": "N[C@@H]1CN[Si@H](N)C1", "barrier": 60.9, "reaction_energy": -54.4, "error": 0.6}, {"product": "C1=C[SiH2]NNC1.N", "barrier": 64.2, "reaction_energy": 15.2, "error": 0.5, "type": "loss of ammonia"}, {"product": "C1=CNN[SiH2]C1.N", "barrier": 70.7, "reaction_energy": 13.9, "error": 0.5, "type": "loss of ammonia"}, {"product": "N=CC(N)C[SiH2]N", "barrier": 71.5, "reaction_energy": -18.9, "error": 0.5}, {"product": "C[SiH2]NNCC=N", "barrier": 100.0, "reaction_energy": 11.5, "error": 0.5}, {"product": "C=NN[SiH2]CCN", "barrier": 108.1, "reaction_energy": 7.6, "error": 0.5}]}

{"reactant": "CSC1(C)CC1=N", "reactions_kcal_mol": [{"product": "C=C(N)C(=C)SC", "barrier": 41.1, "reaction_energy": -19.1, "error": 0.5}, {"product": "C=C(SC)C(C)=N", "barrier": 49.8, "reaction_energy": -22.5, "error": 2.1}, {"product": "CSC(C)CC#N", "barrier": 74.7, "reaction_energy": -36.9, "error": 0.5}, {"product": "C=C1CC1=N.CS", "barrier": 75.5, "reaction_energy": 35.6, "error": 2.1, "type": "loss of methanethiol"}, {"product": "CSC(C)(C)C#N", "barrier": 76.2, "reaction_energy": -36.9, "error": 0.5}]}